Calculated reaction energies (gas phase, no zero-point energy; ±0.4 kcal/mol)

Reactions of COC(=O)C([O-])C(C)=O

| product | reaction energy (kcal/mol) |
|---|---|
| C=C([O-])C(O)C(=O)OC | -8.4 |
| COC(C(C)=O)C(=O)[O-] | -23.3 |

Reactions of C=CCC(=O)C[O-]

| product | reaction energy (kcal/mol) |
|---|---|
| C=C/C=C(\[O-])CO | -23.2 |
| C=[C-]CC(=O)CO | 15.2 |
| O=C1C[CH-]COC1 | 15.2 |
| C=CC/C([O-])=C\O | 1.0 |

Reactions of CC(C)(C)CC(=O)C[O-]

| product | reaction energy (kcal/mol) |
|---|---|
| CC(C)(C)/C=C(\[O-])CO | -12.0 |
| CC(C)(C)/C=C(/[O-])CO | -6.0 |
| [CH2-]OC(=O)CC(C)(C)C | 22.5 |
| CC(C)(C)C/C([O-])=C\O | 2.3 |
| C=C([O-])COC(C)(C)C | 6.3 |
| CC(C)(C)COC[C-]=O | 37.0 |